Isomers by computed energy, kcal/mol (electronic energies, gas phase; best shapes found)

COC(=O)CC(=O)/C=C\O  0
COC(=O)C/C(O)=C/C=O  1 ± 1
COC(=O)CC(=O)CC=O  4 ± 1
COC1(O)C/C(=C/C=O)O1  33 ± 1

CC/C=C/C(O)=C/[SiH3]  0
O=C(C[SiH3])CC1CC1  2 ± 1
O/C(=C\[SiH3])CC1CC1  10 ± 1

CCCC(=N)NCC=O  0
C=COC(=N)NCCC  10 ± 1
CCCC1=NC(C)ON1  29 ± 1
CCCC1=NOCCN1  31 ± 1
C=CONC(=N)CCC  49 ± 1
C=CON/C(N)=C/CC  56 ± 1

CC/C=C/C(=O)CC(=O)OC  0
COC(=O)C/C(O)=C/C1CC1  16 ± 1
CO[C@]1(O)CC(=O)[C@H]1C1CC1  35 ± 1

O/C=C(/CO)CN=S  0
O/C=C1/CON(S)C1  16 ± 2
[O-]C/C(=C/O)CN=[SH+]  49 ± 2

C=C(O)Cc1ccc(N)cc1  0
C=C(O)[C@H]1[C@H]2C=C(N)C=C[C@H]21  39 ± 1
NC1=C[C@H]2C3=C[C@@H]1C[C@]2(O)C3  66 ± 1

C=C1OCC=C1N  0
C=C/C(N)=C\C=O  0
C=C=C(N)C(C)=O  11 ± 1
C=C=C(N)CC=O  21 ± 1
C#C/C(N)=C/CO  30 ± 1
C#C/C(N)=C/OC  39 ± 1
C=C=C(N)C1CO1  42 ± 1

C=C1CCC(=O)C1C(N)=O  0
C=C1CC/C(=C\C(N)=O)O1  10 ± 1
C#CCCC(=O)CC(N)=O  29 ± 1
C#CCC/C(O)=C\C(N)=O  37 ± 1
C=C=CC(C(=C)O)C(N)=O  39 ± 1
C#CC/C=C(O)\C=C(\N)O  58 ± 1
NC1(O)C=C=CCC(O)=C1  64 ± 1

CC(=O)CCC(C)=O  0
CC1=CCC(C)(O)O1  7 ± 1
CC(=O)C/C=C(/C)O  9 ± 1
C=C(O)CCC(C)=O  11 ± 1
CC(=O)[C@H]1C[C@@]1(C)O  18 ± 1
C=C(O)C/C=C(/C)O  22 ± 1

CC(=O)[C@H](C)[C@@H](C)C=O  0
CC(=O)C(C)/C(C)=C/O  8 ± 1
C=C1[C@H](O)O[C@@H](C)[C@@H]1C  9 ± 1
C[C@H]1[C@@](C)(O)[C@]1(C)C=O  19 ± 1